Computed reactions, easiest found (gas phase, electronic energies; machine-learned potential)

# C=C1C(O)=C(CC)C1C
- C=C=C(O)/C(=C/C)CC: barrier 171 ± 2 kJ/mol, ΔE 40 ± 2 kJ/mol  (ring opening)
- C=CC(C)C(=C=O)CC: barrier 330 ± 2 kJ/mol, ΔE -27 ± 2 kJ/mol
- CC[C@]12C[C@H]1C(C)=C2O: barrier 335 ± 9 kJ/mol, ΔE 77 ± 2 kJ/mol